Easiest reactions found, calculated (electronic energies, gas phase; reactants and products apart; closed-shell steps only; from a machine-learned potential)

CB/C=C(/N)O.CSCCN=O
1. CBCC(N)(O)O/N=C/CSC; Ea = 1.19 ± 0.04 eV; reaction energy -0.87 ± 0.04 eV

C1C2SSSN12.C=NCC(=C)O
1. C=NC[C@](C)(O)[C@@]12CN1SSS2; Ea = 2.94 ± 0.04 eV; reaction energy -1.05 ± 0.04 eV

CCC1=NCC(=O)C1(C)CC
1. C=C.CCC1=NCC(O)=C1C; Ea = 2.57 ± 0.03 eV; reaction energy 1.47 ± 0.03 eV
2. CCC1=[NH+]C=C([O-])C1(C)CC; Ea = 2.99 ± 0.03 eV; reaction energy 0.96 ± 0.03 eV
3. CC/C(C)=C(CC)\N=C/C=O; Ea = 3.10 ± 0.03 eV; reaction energy 1.36 ± 0.03 eV
4. CC/C(C)=C(CC)/N=C\C=O; Ea = 3.12 ± 0.03 eV; reaction energy 1.33 ± 0.03 eV
5. C/C=C(C)/C(CC)=N\CC=O; Ea = 3.21 ± 0.03 eV; reaction energy 1.27 ± 0.03 eV
6. C.CCC1=C(CC)C(=O)C=N1; Ea = 3.49 ± 0.09 eV; reaction energy 1.10 ± 0.03 eV

C=C1N(C)N1CCF
1. C/N=C1\CN1CCF; Ea = 1.00 ± 0.09 eV; reaction energy -0.78 ± 0.02 eV
2. C=CF.CC1=NN1C; Ea = 2.54 ± 0.03 eV; reaction energy 0.80 ± 0.02 eV
3. C=CN1C(=C)N1C.F; Ea = 2.84 ± 0.03 eV; reaction energy 0.55 ± 0.02 eV

CN(S)C(C)(O)C(N)(N)Br
1. CC(=O)C(N)(N)Br.CNS; Ea = 1.76 ± 0.03 eV; reaction energy 0.15 ± 0.03 eV
2. Br.CN(S)C(C)(O)C(=N)N; Ea = 2.34 ± 0.03 eV; reaction energy 0.13 ± 0.03 eV

O=C1SC2CNN12
1. C1=NNC1.O=C=S; Ea = 1.50 ± 0.02 eV; reaction energy -0.25 ± 0.02 eV
2. O=C=NNCC=S; Ea = 1.71 ± 0.02 eV; reaction energy -0.17 ± 0.02 eV
3. O[C@]12S[C@@H]3CN1N32; Ea = 3.10 ± 0.02 eV; reaction energy 1.21 ± 0.02 eV

NN1CCN(N)C1F
1. N.NN1CC=NC1F; Ea = 3.15 ± 0.03 eV; reaction energy -0.44 ± 0.02 eV
2. NC1N(N)CCN1F; Ea = 3.39 ± 0.02 eV; reaction energy 1.13 ± 0.02 eV
3. NF.NN1C=NCC1; Ea = 4.20 ± 0.09 eV; reaction energy 1.77 ± 0.02 eV

CC1=NC(C)NCC1
1. CC1=CC[NH2+]C(C)[N-]1; Ea = 2.68 ± 0.02 eV; reaction energy 1.81 ± 0.02 eV
2. C=C(CCN)/N=C/C; Ea = 3.43 ± 0.02 eV; reaction energy 0.80 ± 0.02 eV
3. C/C=N/C(C)CC=N; Ea = 3.69 ± 0.02 eV; reaction energy 0.60 ± 0.02 eV
4. C.CC1=NC=NCC1; Ea = 4.50 ± 0.02 eV; reaction energy 0.57 ± 0.02 eV

F[C@]12CP[C@@]1(Cl)O2
1. O=C(Cl)C1(F)CP1; Ea = 1.46 ± 0.02 eV; reaction energy -1.17 ± 0.02 eV
2. O=C1CPC1(F)Cl; Ea = 1.65 ± 0.02 eV; reaction energy -1.05 ± 0.02 eV
3. O=C(F)C1(Cl)CP1; Ea = 1.82 ± 0.09 eV; reaction energy -1.54 ± 0.02 eV
4. O=C(F)C/P=C/Cl; Ea = 1.94 ± 0.02 eV; reaction energy -1.60 ± 0.02 eV
5. OC1(F)CP=C1Cl; Ea = 2.03 ± 0.02 eV; reaction energy -1.11 ± 0.02 eV

CC/C(OCO)=C(\C)N
1. C=O.CCC(=O)C(C)N; Ea = 1.59 ± 0.03 eV; reaction energy 0.32 ± 0.03 eV
2. C=O.CC/C(O)=C(\C)N; Ea = 1.98 ± 0.03 eV; reaction energy 0.60 ± 0.03 eV
3. C.C=C(N)C(=C)OCO; Ea = 3.47 ± 0.09 eV; reaction energy 0.85 ± 0.03 eV
4. CC=C=C(C)N.OCO; Ea = 3.50 ± 0.03 eV; reaction energy 1.29 ± 0.03 eV
5. CCC(OCO)C(C)=N; Ea = 3.68 ± 0.03 eV; reaction energy -0.13 ± 0.03 eV

B/C=C\NC
1. C[NH+]1[BH2-]C=C1; Ea = 0.73 ± 0.02 eV; reaction energy 0.15 ± 0.02 eV
2. [BH2-]1CC=[NH+]C1; Ea = 2.28 ± 0.02 eV; reaction energy 0.14 ± 0.02 eV
3. BC(C)C=N; Ea = 3.21 ± 0.02 eV; reaction energy 0.20 ± 0.02 eV

C=C1CSSN1.NC[C@H]1O[C@H]1N
1. N[C@@H]1O[C@@H]1CNC[C@H]1CSSN1; Ea = 2.24 ± 0.04 eV; reaction energy -0.99 ± 0.04 eV